Calculated reactions, lowest barriers found (gas phase, no zero-point energy; relative to separate molecules; machine-learned potential)

**C1N=NCS1.O=C=C1CNN1**
1. [O-]/C(=C1\CNN1)[N+]1=NCSC1; energy change -69 ± 9 kJ/mol; activation energy 11 ± 3 kJ/mol
2. O=C(C1CNN1)N1CSC=N1; energy change -239 ± 3 kJ/mol; activation energy 135 ± 3 kJ/mol